Loss of ethylene, calculated (electronic energies, gas phase; products apart; closed-shell steps only; ±0.4 kcal/mol)

(reaction energy; kcal/mol)
CCSc1ccc(Cl)o1 → C=C.S=C1CC=C(Cl)O1: 30.6
C#CC(=C)NCC → C#CC(C)=N.C=C: 18.2
C=CO/C=C(\CCC)OC → C=C.CC/C=C(/C=O)OC: 8.2
C/C=C(\C#CCC)CC → C=C.CC=C=C=CCC: 39.6
C=C(OCC)C(C)C=O → C=C.C=C(O)C(C)C=O: 19.4
C#CC(=C)NCC → C#CC(=C)N.C=C: 21.8